Isomers, calculated energies in kcal/mol (electronic energies, gas phase; best shapes found; ±0.5 kcal/mol)

isomer,energy
O=C1CSC#COCO1,0.0
C=C1OCOC(=C=S)O1,6.3
S=C1C[C@@]23OCO[C@@]12O3,24.7

isomer,energy
C/C=C(\C=N)CF,0.0
C=C/C(=C\N)CF,1.2
C/C=C(/C=N)CF,1.9
C=CC(C=N)CF,7.1
C/C=C1/[C@@H](N)[C@@H]1F,28.1